Computed reactions, easiest found (electronic energies, gas phase; relative to separate molecules; products apart, ions in contact; closed-shell steps only; machine-learned potential)

Reactions of C=C=C(CO)/C(C)=C\N

| product | barrier (eV) | reaction energy (eV) |
|---|---|---|
| C=C/C(CO)=C(/C)C=N | 1.14 ± 0.03 | -0.45 ± 0.03 |

* * *

Reactions of CCCOC(O)(CC)CCl

| product | barrier (eV) | reaction energy (eV) |
|---|---|---|
| CCCOC(Cl)(CC)CO | 2.38 ± 0.03 | 0.10 ± 0.03 |
| C/C=C(\CCl)OCCC.O | 2.85 ± 0.03 | 0.77 ± 0.03 |
| CCCO/C(=C/Cl)CC.O | 2.97 ± 0.03 | 0.76 ± 0.03 |
| C/C=C(\O)CCl.CCCO | 3.16 ± 0.03 | 0.87 ± 0.03 |
| CCCOC(=O)CC.CCl | 3.31 ± 0.03 | -0.14 ± 0.03 |
| CC.CCCOC(=O)CCl | 3.68 ± 0.03 | 0.03 ± 0.03 |

* * *

Reactions of CNC(C)(C=C=O)CO

| product | barrier (eV) | reaction energy (eV) |
|---|---|---|
| C=[NH+]C(C)(/C=C/[O-])CO | 1.94 ± 0.03 | 1.71 ± 0.03 |
| CNC1(C)C=C(O)OC1 | 2.01 ± 0.03 | -0.33 ± 0.03 |
| CNC1(C)COC(=O)C1 | 2.19 ± 0.03 | -1.31 ± 0.03 |
| C[NH2+]C(C)(C#C[O-])CO | 2.19 ± 0.03 | 1.43 ± 0.03 |
| CN1C(=O)CC1(C)CO | 2.66 ± 0.03 | -0.91 ± 0.03 |
| CN[C@@]1(CO)C[C@@H]1C=O | 3.04 ± 0.09 | 0.26 ± 0.03 |

* * *

Reactions of C/C(Cl)=C(/N)O.COC1=NC1F

| product | barrier (eV) | reaction energy (eV) |
|---|---|---|
| CO[C@@]1([C@@](C)(Cl)C(N)=O)N[C@H]1F | 0.39 ± 0.04 | -1.88 ± 0.04 |
| CO[C@@]1([C@@](C)(Cl)C(=N)O)N[C@H]1F | 0.75 ± 0.04 | -1.29 ± 0.04 |

* * *

Reactions of CCc1onnc1Br

| product | barrier (eV) | reaction energy (eV) |
|---|---|---|
| CC/C([O-])=C(\Br)[N+]#N | 0.30 ± 0.02 | -0.09 ± 0.02 |
| BrC1=NNOC12CC2 | 3.96 ± 0.03 | 1.83 ± 0.02 |
| C/C=C1\ONN=C1Br | 4.34 ± 0.02 | 1.13 ± 0.02 |
| CC=C=C(Br)/N=N\O | 4.41 ± 0.02 | 2.26 ± 0.03 |

* * *

Reactions of C=CCC([O-])O

| product | barrier (eV) | reaction energy (eV) |
|---|---|---|
| C=CC.O=C[O-] | 0.82 ± 0.01 | -1.08 ± 0.01 |
| C=C[CH2-].O=CO | 0.85 ± 0.01 | 0.77 ± 0.01 |
| [CH-]=CCC(O)O | 1.09 ± 0.01 | 1.02 ± 0.01 |
| C=[C-]CC(O)O | 1.23 ± 0.01 | 1.09 ± 0.01 |
| [CH2-]/C=C\C(O)O | 1.68 ± 0.01 | 0.66 ± 0.01 |
| OC1C[CH-]CO1 | 1.82 ± 0.09 | 1.28 ± 0.01 |
| C=CC([O-])CO | 2.85 ± 0.01 | 0.30 ± 0.01 |
| C=CC[C-](O)O | 2.86 ± 0.01 | 1.82 ± 0.01 |

* * *

Reactions of NC(=O)CCCCl

| product | barrier (eV) | reaction energy (eV) |
|---|---|---|
| N=C(O)CCCCl | 2.01 ± 0.02 | 0.51 ± 0.02 |
| C=CCC(N)=O.Cl | 2.63 ± 0.02 | 0.88 ± 0.02 |
| C=CCC(=[NH2+])O.[Cl-] | 2.68 ± 0.02 | 1.21 ± 0.02 |
| NC1(Cl)CCCO1 | 2.82 ± 0.02 | 0.63 ± 0.02 |
| Cl.O=C1CCCN1 | 2.90 ± 0.02 | 0.32 ± 0.02 |
| N/C(O)=C/CCCl | 3.10 ± 0.02 | 1.02 ± 0.02 |
| N.O=C=CCCCl | 3.32 ± 0.02 | 1.73 ± 0.02 |
| N[C@@]1(O)CC[C@@H]1Cl | 3.58 ± 0.02 | 1.21 ± 0.02 |
| CCCCl.N=C=O | 3.75 ± 0.02 | 0.74 ± 0.02 |

* * *

Reactions of N#CC[C@@]12C(F)=C1[C@H]2C=O

| product | barrier (eV) | reaction energy (eV) |
|---|---|---|
| N#CCC1=C(F)C/1=C/C=O | 1.64 ± 0.04 | -1.11 ± 0.03 |
| C=C=N[C@]12C(F)=C1[C@@H]2C=O | 1.99 ± 0.03 | 1.19 ± 0.03 |
| N#CCC12C(F)=C1/C2=C/O | 3.14 ± 0.03 | 0.49 ± 0.03 |

* * *

Reactions of C/C(=N\[C@@H](C)[C@@H](C)Br)C1=CC1

| product | barrier (eV) | reaction energy (eV) |
|---|---|---|
| CC(N[C@@H](C)[C@@H](C)Br)=C1C=C1 | 2.74 ± 0.03 | 0.59 ± 0.03 |
| C.C=C(/N=C\C(C)Br)C1=CC1 | 3.68 ± 0.03 | 1.01 ± 0.03 |

* * *

Reactions of CO[C@@H](S)[C@@](O)(F)[C@H](C)P

| product | barrier (eV) | reaction energy (eV) |
|---|---|---|
| CO.C[C@H](P)[C@](O)(F)C=S | 1.69 ± 0.03 | 0.79 ± 0.03 |
| CO[C@@H](S)C(=O)[C@H](C)P.F | 1.83 ± 0.03 | 0.44 ± 0.03 |

* * *

Reactions of C=C1C(=N)OCC1C

| product | barrier (eV) | reaction energy (eV) |
|---|---|---|
| C=C(C#N)C(C)CO | 2.97 ± 0.02 | 0.19 ± 0.02 |
| C=C(C=N)C(C)C=O | 3.93 ± 0.03 | 0.53 ± 0.02 |
| CC(=C=N)C(C)C=O | 3.97 ± 0.02 | 0.86 ± 0.02 |
| CC1COCC1=C=N | 4.00 ± 0.03 | 1.06 ± 0.02 |
| C=CC(C)COC#N | 4.53 ± 0.03 | 0.97 ± 0.02 |

* * *

Reactions of [BH3-]O[N+](=O)/C=C\C(C)=O

| product | barrier (eV) | reaction energy (eV) |
|---|---|---|
| BO/[N+]([O-])=C\CC(C)=O | 0.72 ± 0.03 | -1.87 ± 0.03 |